Substituent effects on [R]C(Cl)CO (loss of hydrogen), calculated (gas phase, no zero-point energy; products apart; closed-shell steps only; lowest routes found)

R = ethyl: CCC(Cl)CO → CCC(Cl)C=O.[H][H]

R,barrier / kJ/mol,reaction energy / kJ/mol
trimethylsilyl,380 ± 2,105 ± 2
isopropyl,388 ± 2,115 ± 2
dimethylphosphino,389 ± 2,116 ± 2
ethyl,389 ± 2,118 ± 2
hydroxymethyl,394 ± 2,113 ± 2
aminomethyl,394 ± 2,119 ± 2
tert-butyl,399 ± 2,113 ± 2
amino,401 ± 2,122 ± 1
dimethylamino,403 ± 2,123 ± 2
H,403 ± 1,119 ± 1
2-hydroxyethyl,411 ± 2,117 ± 2